Calculated reactions (gas phase, no zero-point energy; relative to separate molecules; machine-learned potential)

reaction, barrier (kcal/mol)
OCCCCS.SN1CC1CCl -> CC(CCl)[N-]S.OCCCC=[SH+] | 53.0 ± 2.2
C=C1CSC1N.O=NC1(F)CS1 -> N[C@@H]1SC=C1CON[C@]1(F)CS1 | 26.4 ± 0.8